Isomers, calculated energies in kJ/mol (gas phase, no zero-point energy; best shapes found; from a machine-learned potential, ±3 kJ/mol)

| isomer | energy |
|---|---|
| Cc1ccc(/C=C/C=S)cc1 | 0 |
| Cc1ccc(/C=C\C=S)cc1 | 14 |
| Cc1ccc(/C=C2/CS2)cc1 | 44 |
| Cc1ccc(C=C=CS)cc1 | 78 |
| Cc1ccc(/C=C\[C]S)cc1 | 199 |
| CC1=CCC2(C=C1)C=C2C=S | 289 |